Computed reactant, transition state and product (electronic energies, gas phase; from a machine-learned potential, ±3 kJ/mol)

C[O-].FC(F)(F)CCCl → C=CC(F)(F)F.CO.[Cl-] (loss of chloride)

Start (Å)
C -0.7 0.3 0.4
C -0.4 -0.3 1.8
Cl -1.7 -0.1 3.0
C -0.6 1.7 0.4
F -1.6 2.4 1.0
F 0.5 2.2 0.9
F -0.6 2.2 -0.9
H -1.6 -0.0 0.0
H 0.2 -0.2 -0.2
H -0.3 -1.4 1.7
H 0.5 0.1 2.2
C 1.3 -1.3 -2.0
O 1.3 -1.3 -0.7
H 2.3 -0.9 -2.5
H 0.5 -0.6 -2.5
H 1.2 -2.3 -2.5

Saddle point (Å), 1 kJ/mol above the start
C -0.7 0.2 0.4
C -0.4 -0.4 1.8
Cl -1.8 -0.1 3.0
C -0.6 1.6 0.3
F -1.6 2.3 0.9
F 0.6 2.1 0.8
F -0.6 2.0 -1.0
H -1.6 -0.2 0.0
H 0.3 -0.4 -0.2
H -0.4 -1.5 1.8
H 0.5 0.0 2.2
C 1.3 -1.1 -2.1
O 1.3 -1.2 -0.7
H 2.2 -0.6 -2.4
H 0.5 -0.5 -2.5
H 1.3 -2.0 -2.6

Product (Å), -157 kJ/mol from the start
C -0.1 1.4 0.1
C 0.7 1.3 1.2
Cl -2.0 -0.8 1.9
C 0.3 2.3 -1.0
F -0.7 3.2 -1.3
F 1.4 3.0 -0.9
F 0.4 1.5 -2.2
H -1.0 0.9 0.1
H -0.6 -2.3 1.3
H 0.3 0.6 2.0
H 1.6 1.8 1.3
C -0.1 -2.5 -0.6
O 0.1 -2.8 0.8
H 0.4 -1.5 -0.8
H -1.1 -2.4 -0.9
H 0.4 -3.2 -1.2

Bond lengths, start to saddle to product (Å; atoms in order): C1–H9 1.16, 1.26, 3.87; C2–Cl3 1.82, 1.85, 3.46; H9–O13 1.60, 1.37, 0.98